[1,3] shift of a group: 10 computed examples (electronic energies, gas phase; closed-shell steps only; ±0.6 kcal/mol)

(reaction energy; kcal/mol)
- FC#CC1(Cl)CCC1 → FC1=C=C(Cl)CCC1: -19
- CN(F)C#CC1(F)CCCO1 → CN=C=C(F)C1(F)CCCO1: -53
- CNC(=S)ON(C)C → CNC(=O)SN(C)C: -33
- O=C1[SiH2]OC2=C(Br)SC12Cl → O=C1[SiH2]OC2=C1SC2(Cl)Br: -4
- C#CSC(Cl)C#C → C#CSC=C=CCl: -4
- C=CN(C)C(=C)N → C=CC/C(N)=N/C: -10
- COC1=CC(C)N=C(F)C1 → C[C@@H]1N=C(F)CC(=O)[C@H]1C: -18
- C=C1OC1=C → C=C1CC1=O: -6
- O=C=C(F)C(O)=S → O=C(O)C(F)=C=S: -6
- C=C/C(=C\Br)N(C)C(=O)Cl → C=C/C(=N\C)C(Br)C(=O)Cl: +7